Calculated reactions (gas phase, electronic energies; reactants and products apart; ±0.7 kcal/mol)

N1=[CH:3]NON[CH2:4]1.N=C(Cl)C=[C:2]=[CH2:1] → N=C(Cl)/C=[CH:2]\[CH2:1][CH:3]1N=[CH:4]NON1 (addition): broken C4–H5; formed C1–C3, C2–H5; Ea = 37 kcal/mol, ΔE -39 kcal/mol

* * *

CC1=CC[C@@](N)(O)[C@@:1]1([NH2:2])[OH:3] → CC1=CCC(N)(O)[C:1]1=[O:3].[NH3:2] (loss of ammonia): broken C1–N2, O3–H4; formed N2–H4; Ea = 33 kcal/mol, ΔE 8 kcal/mol

CC1=CC[C@@](N)([OH:1])[C@@:2]1(N)[OH:3] → CC1=CC[C@@]2(N)[O:1][C@@:2]12N.[OH2:3] (loss of water): broken O1–H4, C2–O3; formed O1–C2, O3–H4; Ea = 36 kcal/mol, ΔE 29 kcal/mol

CC1=CC[C@@:1]([NH2:2])([OH:3])[C@@]1(N)O → CC1=CC[C:1](=[NH:2])C1(N)O.[OH2:3] (loss of water): broken C1–O3, N2–H4; formed O3–H4; Ea = 55 kcal/mol, ΔE 14 kcal/mol

* * *

CO[CH2:1]/C(SO)=C1\[CH2:2][O:3]1 → CO/[CH:1]=C(\SO)C([CH3:2])=[O:3] (rearrangement): broken C1–H4, C2–O3; formed C2–H4; Ea = 40 kcal/mol, ΔE -42 kcal/mol